[R]C(C=O)=CC=C: calculated barriers for 13 substituents R (gas phase, electronic energies; closed-shell steps only; lowest routes found; from a machine-learned potential)

R = methylthio: C=C/C=C(\C=O)SC → CS[C@@]12C=CC[C@@H]1O2

barrier, kcal/mol
C=C/C=C(\C=O)SC → CS[C@@]12C=CC[C@@H]1O2: 35.2 ± 0.6
C=C/C=C(/N)C=O → N[C@@]12C=CC[C@@H]1O2: 42.9 ± 0.5
C=C/C=C(\C=O)OC(F)(F)F → FC(F)(F)O[C@@]12C=CC[C@@H]1O2: 46.5 ± 0.8
C=C/C=C(\C=O)C1CO1 → C1=C[C@@]2([C@@H]3CO3)O[C@H]2C1: 47.4 ± 0.4
C=C/C=C(\C=O)CF → FC[C@@]12C=CC[C@@H]1O2: 47.5 ± 0.6
C=C/C=C(/C#N)C=O → N#C[C@@]12C=CC[C@@H]1O2: 49.4 ± 2.1
C=C/C=C(\C=O)CCO → OCC[C@@]12C=CC[C@@H]1O2: 49.6 ± 2.0
C=C/C=C(\C=O)c1ccccc1 → C1=C[C@@]2(c3ccccc3)O[C@H]2C1: 51.2 ± 2.1
C=C/C=C(\C=O)C(F)F → FC(F)[C@@]12C=CC[C@@H]1O2: 53.4 ± 2.1
C=C/C=C(\C=O)C1CC1 → C1=C[C@@]2(C3CC3)O[C@H]2C1: 55.0 ± 2.0
C=C/C=C(\C=O)C(C)C → CC(C)[C@@]12C=CC[C@@H]1O2: 57.4 ± 2.0
C=C/C=C(\C=O)CC → CC[C@@]12C=CC[C@@H]1O2: 57.9 ± 2.0
C=C/C=C(/[SiH3])C=O → [SiH3][C@@]12C=CC[C@@H]1O2: 59.0 ± 2.1